Easiest reactions found, calculated (gas phase, no zero-point energy; reactants and products apart; closed-shell steps only; machine-learned potential)

reaction, barrier, reaction energy (eV)
CCC(N)C(F)F>>CC/C(N)=C/F.F,3.08 ± 0.02,0.74 ± 0.02
CCC(N)C(F)F>>C/C=C/C(F)F.N,3.29 ± 0.02,0.71 ± 0.02
CCC(N)C(F)F>>C/C=C\C(F)F.N,3.34 ± 0.02,0.79 ± 0.02
CCC(N)C(F)F>>CCC(=N)C(F)F.[H][H],4.61 ± 0.02,1.40 ± 0.02
CCC(N)C(F)F>>CC.N=CC(F)F,4.79 ± 0.02,1.03 ± 0.02
CSC(CN)C1CC1>>C=C(C)C(CN)SC,3.14 ± 0.09,-0.39 ± 0.02
CSC(CN)C1CC1>>C=CCC(CN)SC,3.23 ± 0.09,-0.19 ± 0.02
CSC(CN)C1CC1>>C=N.CSCC1CC1,4.52 ± 0.02,1.01 ± 0.02
C=NC(C)(F)Cl.CS/C=C/CO>>CS[C@H](/C=C\O)CN[C@@](C)(F)Cl,1.47 ± 0.04,-1.29 ± 0.04
C=NC(C)(F)Cl.CS/C=C/CO>>CS[C@H](/C=C/O)N(C)[C@@](C)(F)Cl,1.50 ± 0.04,-0.69 ± 0.04
C=CC(C)(C)C(CC)CC>>C.C=CC(C)(C)C(=C)CC,4.04 ± 0.09,0.72 ± 0.02
C=CC(C)(C)C(CC)CC>>CC[C@H]1[C@H](C)CCC1(C)C,4.39 ± 0.02,-0.90 ± 0.02
Brc1ccoc1.N#CSCC=S>>S=CCSC1=N[C@H]2O[C@@H]1C=C2Br,1.25 ± 0.04,0.20 ± 0.04
Brc1ccoc1.N#CSCC=S>>N#CSCC(=S)C1OCC=C1Br,1.78 ± 0.04,-0.41 ± 0.04
Brc1ccoc1.N#CSCC=S>>N#CSCC(=S)C1C=C(Br)CO1,1.80 ± 0.04,-0.40 ± 0.04
C#C/C(N)=C1\CC1F>>C=C=C(N)C1=CC1F,2.17 ± 0.02,0.24 ± 0.02
C#C/C(N)=C1\CC1F>>C#CC(N)=C1C=C1.F,3.23 ± 0.02,1.40 ± 0.02
NOC(O)(CO)OCCS>>NOC(=O)CO.OCCS,1.86 ± 0.03,0.11 ± 0.03
NOC(O)(CO)OCCS>>NOCCS.O=C(O)CO,2.88 ± 0.03,0.01 ± 0.03
NOC(O)(CO)OCCS>>C=CS.NOC(O)(O)CO,3.01 ± 0.03,0.70 ± 0.03
NOC(O)(CO)OCCS>>C=S.COC(O)(CO)ON,3.79 ± 0.03,1.37 ± 0.03
C#CSC(=C)/N=C/C>>C=C1[N-]C(C)C=C=[S+]1,1.08 ± 0.02,0.88 ± 0.03
C#CSC(=C)/N=C/C>>C=C(/N=C/C)C1=CS1,2.34 ± 0.09,0.38 ± 0.03
C#CSC(=C)/N=C/C>>C=c1nc(C)c(=C)s1,2.83 ± 0.02,-2.15 ± 0.02